Calculated relative energies of isomers, kcal/mol (gas phase, electronic energies; best shapes found; ±0.7 kcal/mol)

isomer,energy
O=C/C=C1\CN1,0
O=C/C=C1/CN1,1
C1=CC2(CN2)O1,21

---

isomer,energy
CC/C(NO)=C(\C)NC=O,0
CCC1(NO)OCN=C1C,1
C=C(NCO)/C(CC)=N/O,9
C=C1NCOC1(CC)NO,11
C=NC(=C)C(O)(CC)NO,21

---

isomer,energy
B/C(S)=C(/C)CCC,0
CCC/C(C)=C1\[BH2-][SH+]1,2
CC1(C2[BH2-][SH+]2)CCC1,3
BCCC/C(C)=C/S,4
B[C@]1(S)[C@H](C)[C@@H]1CC,11

---

isomer,energy
CCC(F)(Cl)/C=C(/C)NC=O,0
CC[C@@](F)(Cl)[C@@H]1OC=N[C@H]1C,2
C[C@@H]1N=CO[C@H]1[C@](C)(F)CCl,4
CCC(F)(Cl)C/C(C)=N\C=O,6
CC[C@@](F)(Cl)[C@H]1[C@H](C)N1C=O,22